[R]C1CCOC1=O: calculated barriers for 7 substituents R (gas phase, electronic energies; closed-shell steps only; lowest routes found; machine-learned potential, ±0.5 kcal/mol)

R = aminomethyl: NCC1CCOC1=O → C=CC(CN)C(=O)O

barrier, reaction energy (kcal/mol)
- phenoxy  87.3  8.3
- carboxymethyl  88.1  10.3
- acetoxy  88.8  6.9
- dihydroxyboryl  91.8  10.0
- 2-hydroxyethyl  91.9  10.2
- oxiranyl  92.9  9.2
- aminomethyl  93.2  9.3